Calculated relative energies of isomers, kcal/mol (gas phase, no zero-point energy; best shapes found)

N=C1CC[C@@H](Cl)[C@@H]1N=O < N=C1CC[C@@H](Cl)[C@H]1N=O < C=C(N)/C(=N\O)C(=C)Cl < C=C(N)C(N=O)C(=C)Cl < C=C(Cl)C1C(=[NH2+])CN1[O-] < C=C([NH-])C([NH+]=O)C(=C)Cl
0, 2 ± 1, 3 ± 1, 21 ± 1, 48 ± 1, 50 ± 2

BN(NC)c1[c-][nH+]cs1 < BN(C#CNC=S)NC < BN(NC)C(=S)C1=CN1 < BN(NC)C1=C2NC2S1
0, 8 ± 1, 39 ± 1, 55 ± 1